Retro-[2+2] cycloaddition, calculated (electronic energies, gas phase; products apart; closed-shell steps only)

barrier, reaction energy in kcal/mol
- CC(=O)[C@@H](O)[C@@H]1SC12OCO2 → C=O.CC(=O)[C@@H](O)[C@@H]1SC1=O: 39.1 ± 0.8, -1.3 ± 0.8
- CCCOC1(Cl)CSC1=S → C=C(Cl)OCCC.S=C=S: 58.0 ± 0.8, +2.3 ± 0.7
- COC1(F)CNC1=O → C=C(F)OC.N=C=O: 62.8 ± 0.6, +6.7 ± 0.6
- O=C=C=C1NCS1 → C=S.N=C=C=C=O: 48.4 ± 0.5, +22.3 ± 0.5
- O=C1CCC1=C(Br)Br → C=C.O=C=C=C(Br)Br: 64.1 ± 0.6, +42.3 ± 0.6
- C[C@@H](S)[C@]1(ON)CCO1 → C=C.CC(S)C(=O)ON: 57.0 ± 0.7, -2.8 ± 0.6
- CNC(=O)C(N)C1CCC1 → C=C.C=CC(N)C(=O)NC: 69.1 ± 2.1, +24.4 ± 0.7
- C[C@@]1(O)C(=O)C[C@@H]1O → C/C(O)=C/O.C=C=O: 42.5 ± 0.3, +21.5 ± 0.4
- CO[C@@H]1CO[C@]1(C)N → C=COC.CC(N)=O: 57.4 ± 0.6, -10.4 ± 0.6
- O=C1CC(CF)O1 → C=C=O.O=CCF: 57.4 ± 0.5, +32.5 ± 0.5
- N/C(O)=C/C1CCO1 → C=C/C=C(/N)O.C=O: 55.8 ± 2.1, +12.6 ± 0.6
- CCO[C@@H]1C[C@H](C)O1 → C=CC.CCOC=O: 52.9 ± 0.3, -4.5 ± 0.3